Computed reactions, easiest found (electronic energies, gas phase; reactants and products apart; from a machine-learned potential, ±0.6 kcal/mol)

**CCBCF.Cl[C@@]1(Br)[C@H]2O[C@H]21**

| product | barrier (kcal/mol) | reaction energy (kcal/mol) | kind |
|---|---|---|---|
| CC[BH-](CF)/[O+]=C\C=C(\Cl)Br | 20.6 | -71.0 |  |

**CC1=C(C2=CNC2)[SiH2]1**

| product | barrier (kcal/mol) | reaction energy (kcal/mol) | kind |
|---|---|---|---|
| C=C(C=N)C1=C(C)[SiH2]1 | 29.8 | -17.6 | ring opening |
| C=C1[SiH2]C1=C1CNC1 | 44.5 | 14.4 | [1,5] hydrogen shift |
| C=CC(=[SiH2])C1=CNC1 | 67.7 | 7.9 |  |
| C=C1[SiH2]C1=C=CNC | 75.4 | 17.5 |  |
| CC1[SiH2]/C1=C1/C=NC1 | 90.8 | 3.8 | [1,5] hydrogen shift |

**C=C(O)N(CN)NC**

| product | barrier (kcal/mol) | reaction energy (kcal/mol) | kind |
|---|---|---|---|
| C/C(O)=N/CN.C=N | 33.1 | -15.6 |  |
| C=N.CN/N=C(/C)O | 39.8 | 3.8 |  |
| CNN(CN)C(C)=O | 44.1 | -23.7 | [1,3] hydrogen shift |
| C/C(O)=N\CN.C=N | 46.9 | -13.1 |  |
| C=C(O)NNC.C=N | 63.6 | 20.8 |  |
| C=C=O.CNNCN | 74.5 | 18.6 | loss of ketene |